Calculated start, saddle point and product (gas phase, no zero-point energy; ±0.6 kcal/mol)

C=Cc1oc(=O)sc1C → C=c1sc(=O)o/c1=C/C ([1,5] hydrogen shift)

Start (Å)
C -2.07 0.59 0.70
C -1.02 1.20 0.16
C 0.15 0.53 -0.38
O 0.76 1.24 -1.41
C 1.87 0.63 -1.91
O 2.52 1.09 -2.80
S 2.16 -0.88 -1.05
C 0.77 -0.61 -0.03
C 0.43 -1.55 1.07
H -2.15 -0.49 0.73
H -2.89 1.16 1.10
H -1.00 2.28 0.09
H -0.19 -1.05 1.81
H 1.33 -1.91 1.56
H -0.12 -2.42 0.70

Saddle point (Å), 39 kcal/mol above the start
C -1.62 0.28 1.12
C -1.02 0.97 0.04
C -0.05 0.35 -0.72
O 0.59 1.06 -1.71
C 1.86 0.65 -1.96
O 2.57 1.16 -2.77
S 2.26 -0.75 -0.94
C 0.66 -0.76 -0.24
C 0.27 -1.51 0.88
H -2.17 -0.63 0.91
H -2.10 0.90 1.87
H -1.11 2.04 -0.07
H -0.53 -0.48 1.51
H 1.07 -2.01 1.43
H -0.63 -2.11 0.80

Product (Å), 4 kcal/mol from the start
C -1.79 0.32 1.13
C -1.00 0.90 0.01
C 0.14 0.40 -0.48
O 0.75 1.11 -1.51
C 1.99 0.68 -1.86
O 2.65 1.21 -2.69
S 2.46 -0.75 -0.92
C 0.91 -0.79 -0.10
C 0.53 -1.80 0.70
H -2.36 -0.56 0.82
H -2.51 1.05 1.50
H -1.35 1.80 -0.46
H -1.15 0.02 1.97
H 1.20 -2.63 0.89
H -0.44 -1.82 1.16

Changing bonds at start, saddle and product (Å; atoms numbered as listed): C9-H13 1.09, 1.44, 2.79; C1-H13 2.73, 1.39, 1.09


C#CN1C(C)C1(Cl)Cl → C=C=NC(Cl)(Cl)C=C

Start (Å)
C 1.55 -1.53 -1.51
C 0.65 -1.33 -0.73
N -0.39 -1.16 0.12
C -0.98 0.20 0.30
C -0.45 1.37 -0.46
C -0.21 -0.47 1.37
Cl 1.37 0.12 1.80
Cl -1.04 -1.18 2.73
H 2.33 -1.73 -2.20
H -2.06 0.14 0.41
H -0.72 2.29 0.05
H 0.63 1.33 -0.55
H -0.89 1.39 -1.46

Saddle point (Å), 26 kcal/mol above the start
C 0.91 -0.82 -1.71
C 0.42 -1.43 -0.73
N -0.37 -1.56 0.26
C -0.89 0.41 0.58
C -0.26 1.26 -0.36
C -0.17 -0.63 1.34
Cl 1.51 -0.23 1.76
Cl -1.02 -1.16 2.79
H 1.69 -0.75 -2.44
H -1.96 0.30 0.59
H -0.92 1.96 -0.85
H 0.71 1.65 -0.07
H 0.15 0.44 -1.26

Product (Å), -25 kcal/mol from the start
C 1.21 -1.90 -2.00
C 0.38 -1.46 -1.09
N -0.47 -1.10 -0.29
C -1.11 0.93 0.78
C -0.75 2.21 0.80
C -0.18 -0.25 0.84
Cl 1.53 0.23 0.96
Cl -0.59 -1.20 2.30
H 1.73 -2.83 -1.85
H -2.15 0.64 0.71
H -1.50 2.98 0.74
H 0.29 2.51 0.87
H 1.40 -1.31 -2.88

Changing bonds at start, saddle and product (Å; atoms numbered as listed): N3-C4 1.50, 2.07, 2.38; C5-H13 1.09, 1.28, 5.52; C1-H13 3.81, 1.54, 1.08


NNCON → NO.[CH2-][NH+]=N

Start (Å)
N -0.77 -1.19 1.39
N 0.55 -0.91 0.95
C 0.60 0.34 0.28
O -0.15 0.25 -0.94
N -0.17 1.55 -1.53
H -0.71 -1.88 2.12
H -1.33 -1.58 0.63
H 0.91 -1.63 0.34
H 0.15 1.11 0.92
H 1.63 0.59 0.05
H 0.19 1.40 -2.47
H -1.16 1.76 -1.64

Saddle point (Å), 49 kcal/mol above the start
N -0.48 -0.88 1.26
N 0.87 -0.74 1.00
C 1.22 0.24 0.23
O -0.64 -0.15 -1.18
N -1.04 1.22 -1.12
H -0.65 -1.84 1.53
H -0.86 -0.65 0.25
H 1.49 -1.51 1.18
H 0.56 1.08 0.10
H 2.24 0.24 -0.12
H -0.93 1.57 -2.07
H -2.05 1.22 -0.95

Product (Å), 22 kcal/mol from the start
N -0.06 -1.34 0.80
N 1.11 -0.77 0.97
C 1.50 0.38 0.49
O -1.90 -0.17 -1.01
N -1.33 1.13 -1.17
H -0.04 -2.22 1.31
H -1.29 -0.60 -0.38
H 1.80 -1.26 1.54
H 0.80 0.94 -0.11
H 2.50 0.71 0.73
H -1.28 1.25 -2.18
H -2.07 1.77 -0.87

Changing bonds at start, saddle and product (Å; atoms numbered as listed): N1-H7 1.01, 1.10, 1.86; C3-O4 1.43, 2.37, 3.76; O4-H7 2.68, 1.53, 0.98